Computed activation energies (electronic energies, gas phase; closed-shell steps only; ±0.5 kcal/mol)

# CCC[C@H]1C[C@@H](CC)O1
* C=CCCC.CCC=O, barrier 61 kcal/mol
* CC/C=C/CC(O)CC, barrier 64 kcal/mol
* C=CCC.CCCC=O, barrier 64 kcal/mol
* CCC[C@H]1[CH-][C@@H](CC)[OH+]1, barrier 87 kcal/mol
* CCC/C=C/C(O)CC, barrier 102 kcal/mol


# C=COC(=O)C(C)[SiH2]C
* CC=O.C[SiH2]C(C)=C=O, barrier 60 kcal/mol
* C#C.C[SiH2]C(C)C(=O)O, barrier 61 kcal/mol
* C[C@H]1C(=O)OCC[Si@H]1C, barrier 69 kcal/mol
* C=C=O.C[SiH2]C(C)[C]O, barrier 107 kcal/mol